Isomers by computed energy, kJ/mol (gas phase, electronic energies; best shapes found)

| isomer | energy |
|---|---|
| C/C=C/C(=S)C(O)Cl | 0 |
| C=C/C=C(\S)C(O)Cl | 16 ± 2 |
| C/C=C/C(S)=C(\O)Cl | 23 ± 2 |
| C[C@H]1C=C([C@H](O)Cl)S1 | 30 ± 2 |
| C=C/C=C(/S)C(O)Cl | 31 ± 2 |
| CC=C=C(S)C(O)Cl | 75 ± 2 |

| isomer | energy |
|---|---|
| C[C@]12C[C@](O)(CN1)CS2 | 0 |
| CC1(C)NCC(=O)CS1 | 8 ± 3 |
| CC1(C)NC=C(O)CS1 | 39 ± 3 |
| CC(C)=NCC(=O)CS | 54 ± 3 |
| C=C(C)SCC(=O)CN | 80 ± 3 |
| C=NC(C)(C)SCC=O | 101 ± 3 |
| CC1(C)NCC2(O)[CH-][S+]21 | 245 ± 3 |

| isomer | energy |
|---|---|
| O=C1CCN=C1CCCl | 0 |
| O=C1CCN2CCC12Cl | 80 ± 3 |
| OC1=CCN2CCC12Cl | 107 ± 3 |
| C=CN1CCC1(Cl)C=O | 146 ± 3 |

| isomer | energy |
|---|---|
| C=COC1=CC(Br)CC1 | 0 |
| C[C@H]1O[C@@]12C=C(Br)CC2 | 16 ± 3 |
| C/C=[O+]\[C-]1C=C(Br)CC1 | 191 ± 9 |

| isomer | energy |
|---|---|
| C=C1CC(=O)N(CF)C1 | 0 |
| C=C(C)CC(F)N=C=O | 21 ± 3 |
| C=C(C)CC(=O)/N=C\F | 64 ± 3 |
| C=C(C)C1O/C1=N/CF | 206 ± 3 |

| isomer | energy |
|---|---|
| C=C(CC)C(C)(F)Cl | 0 |
| CC/C(F)=C(/C)CCl | 1 ± 2 |
| CC/C(CCl)=C(/C)F | 2 ± 2 |